Loss of bromide, calculated reaction energy (electronic energies, gas phase; relative to separate molecules; products in contact; closed-shell steps only; ±3 kJ/mol)

reaction energy in kJ/mol
- C=NN(O)CC.CC(O)(Br)CO → C=N[NH+](O)CC.CC(=O)CO.[Br-]: -53
- N=CBr.c1cc[nH]c1 → C#N.C1=CC[NH+]=C1.[Br-]: +1
- CN[C@@H](CCO)[C@H](N)Br → C[NH2+][C@@H]1[C@@H](N)[C@H]1CO.[Br-]: +91
- C[C@@H]1CN(N)[C@@]1(C)Br → CC1=N[NH2+]CC1C.[Br-]: -77